Addition, calculated (gas phase, no zero-point energy; relative to separate molecules; closed-shell steps only; machine-learned potential, ±0.8 kcal/mol)

barrier, reaction energy in kcal/mol
- C=CCPNO.CSC(=S)CO → C=CCP(NO)SC(CO)SC: 36, -30
- C=P.CC([SiH3])Br → CP[SiH2]C(C)Br: 54, -39
- C=P(C)(C)C.CC(Br)C1CC1 → C[PH](C)(C)CCC(Br)C1CC1: 96, +8
- C=C(O)C(=C)O.N#CCCCN → C=C(O)C(=O)CC(=N)CCCN: 22, -17
- BrC1=NOC2=C1S2.F[SiH]1CC1 → F[Si]1([C@@]23S[C@@H]2ON=C3Br)CC1: 17, -90
- C=P(C)(C)C.CC(=O)C(C)Br → C/C(Br)=C(/C)OP(C)(C)(C)C: 7, -12
- BrCCc1cccs1.[SiH4] → [SiH3]C1(CCBr)C=CCS1: 44, -8
- C#[N+][O-].C=C(C)CCBr → C=NO/C=C(\C)CCBr: 44, -25
- Cc1ccc(CCBr)cc1.O=COO → CC1=CC(C(=O)OO)C(CCBr)=CC1: 56, +4
- C#N.CC(Br)c1ccc(N)cc1 → C[C@@H](Br)C1=CCC(N)=C[C@H]1C#N: 55, +4